Loss of ethylene, calculated (gas phase, no zero-point energy; products apart; closed-shell steps only)

barrier, reaction energy in kcal/mol
- C=COC(C)CC#CCC → C#CCC(C)OC=C.C=C: 114.9 ± 0.5, 30.2 ± 0.4
- CCSC(C)CBC(C)C → C=C.CC(C)BCC(C)S: 79.3 ± 2.1, 25.8 ± 0.7
- CCNC1=COC1/N=C/O → C=C.NC1=COC1/N=C/O: 78.0 ± 0.7, 21.7 ± 0.7
- CCO/C=C/C=S → C=C.O/C=C/C=S: 68.3 ± 0.5, 19.8 ± 0.5
- CCC1CNC(C)=N1 → C=C.CC1N=CCN1: 71.5 ± 0.6, 38.5 ± 0.6
- CCOC1=C(C=S)CN1 → C=C.O=C1NCC1C=S: 44.0 ± 0.7, 1.3 ± 0.6
- CCC=C=C(N)SBr → C#CC(N)SBr.C=C: 64.5 ± 0.6, 35.3 ± 0.6
- C=CC1OCC=C1CO → C=C.OCc1ccoc1: 60.0 ± 0.4, 5.7 ± 0.4
- C=C(Br)/C(=C/Cl)CC → C=C.CC(Br)=C=CCl: 68.0 ± 0.6, 42.0 ± 0.6
- CCC(C)(O)/C(=C/N)C(F)=S → C/C(O)=C(\CN)C(F)=S.C=C: 74.6 ± 0.8, 28.5 ± 0.8
- CCC(O)(F)C#CCF → C=C.OC(F)=C=CCF: 63.2 ± 0.6, 34.8 ± 0.6
- CC[C@@H]1C[C@@H](Cl)C(Cl)=N1 → C=C.Cl[C@@H]1CC=N[C@@H]1Cl: 64.0 ± 0.6, 32.5 ± 0.6